Isomers, calculated energies in kcal/mol (electronic energies, gas phase; best shapes found)

isomer,energy
C=CO/P=C\C#CC,0.0
CC1=C=CP2OC2C1,2.2 ± 0.6
C[C@H]1C2=CP3O[C@@H]3[C@@H]21,13.3 ± 0.6

isomer,energy
CC1=C(Cl)C(C)S1,0.0
C/C=C(/Cl)C(C)=S,3.2 ± 0.5
C=C/C(Cl)=C(/C)S,3.3 ± 0.5
C=C[C@]1(Cl)S[C@H]1C,6.4 ± 0.5
C=C(S)/C(Cl)=C\C,6.8 ± 0.5
CC/C(Cl)=C1\CS1,11.4 ± 0.5

isomer,energy
O=C1N[C@H](c2ccc(F)cc2)[C@H]1F,0.0
OC1=N[C@H](c2ccc(F)cc2)[C@H]1F,14.2 ± 0.9
O=CN1[C@H](F)[C@H]1c1ccc(F)cc1,17.5 ± 0.9
NC(C(F)=C=O)c1ccc(F)cc1,26.8 ± 0.9
N#COC1(/C=C/F)C=CC(F)=CC1,50.6 ± 0.9

isomer,energy
O=C1NCC1Cl,0.0
O=C(Cl)C1CN1,12.1 ± 0.4
OC1=NCC1Cl,14.9 ± 0.4
NCC(Cl)=C=O,19.4 ± 0.4
O=CN1CC1Cl,20.2 ± 0.4
OC1=C(Cl)CN1,29.8 ± 0.4
C=[NH+]/C([O-])=C/Cl,34.3 ± 0.4
C=[NH+]/C([O-])=C\Cl,43.7 ± 0.4